Addition: 6 computed examples (gas phase, no zero-point energy; relative to separate molecules; closed-shell steps only; ±0.7 kcal/mol)

reaction energy in kcal/mol
C=CC(=O)OC.CS | CO/C(O)=C/CCS | 2
COC(=O)/C=C/C(C)=O.O=[O+][O-] | CC(=O)/C=C/C(=O)OCOOO | -49
C=P.COC(=O)/C=C/N(C)C | C=PC(/C=C(\O)OC)N(C)C | 11
COC(=O)/C=C/S(C)(=O)=O.P | COC(=O)C(P)C=S(C)(=O)O | 14
C1=CCCSN=1.CSC(C)[SiH3] | CS[C@@H](C)[SiH2][C@H]1C=NSCC1 | -63
C#N.CC/C=C/C(=O)OC | C/C=C/C(C=N)C(=O)OC | -6